Loss of acetylene, calculated reaction energy (gas phase, no zero-point energy; products apart; closed-shell steps only; from a machine-learned potential, ±0.03 eV)

(reaction energy; eV)
C#C[C@H](O)N(C)[C@@H](C)P | C#C.CC(P)N(C)C=O | -0.18
C=CP(=[OH+])=C(C)[S-] | C#C.C/C(S)=P/O | 1.81
C=CO/C(C)=N\C(N)C(C)C | C#C.CC(=O)NC(N)C(C)C | 0.57
C=CCC(=O)CC(=O)CCl | C#C.C=C(O)CC(=O)CCl | 2.12
C#CC(C)(CC)CC[SiH3] | C#C.C/C=C(\C)CC[SiH3] | 1.14